Computed reactions, easiest found (gas phase, no zero-point energy; products apart; ±3 kJ/mol)

Start: CC=C=C=C(O)C([SiH3])Br

| product | reaction energy (kJ/mol) | barrier (kJ/mol) |
|---|---|---|
| C[C@@H]1C=C=C(O)[C@H](Br)[SiH2]1 | -53 | 189 |
| CC=C=CC(=O)C([SiH3])Br | -81 | 195 |
| CCC#C/C(O)=C(\[SiH3])Br | -53 | 228 |
| C=CC#C[C@@H](O)[C@@H]([SiH3])Br | -8 | 274 |
| CC=C=C=C=O.[SiH3]CBr | 68 | 386 |